Calculated reactions, lowest barriers found (gas phase, no zero-point energy; from a machine-learned potential, ±0.03 eV)

CC(=C=C=C[SiH3])N(C)O

| product | reaction energy (eV) | barrier (eV) |
|---|---|---|
| C/C(C=C=C[SiH3])=[N+](\C)[O-] | -0.57 | 0.70 |
| C/C(C#CC[SiH3])=[N+](\C)[O-] | -0.36 | 1.41 |